Substituent effects on [R]C1C=CCC1 with methoxide (hydrogen transfer between molecules), calculated (electronic energies, gas phase; relative to the pair in contact; products in contact; lowest routes found)

R = ethyl: CCC1C=CCC1.C[O-] → CC[C-]1C=CCC1.CO

R,barrier / eV,reaction energy / eV
ethynyl,0.02 ± 0.02,-0.35 ± 0.02
methylsulfinyl,0.14 ± 0.03,-0.08 ± 0.03
2-thienyl,0.20 ± 0.04,-0.42 ± 0.04
cyclopropyl,0.26 ± 0.02,0.17 ± 0.02
ethyl,0.34 ± 0.02,0.29 ± 0.02
dimethylamino,0.47 ± 0.03,0.36 ± 0.03